Calculated reactions, lowest barriers found (electronic energies, gas phase; relative to the pair in contact; products in contact; closed-shell steps only; from a machine-learned potential, ±0.5 kcal/mol)

Reactions of C=C[O-].Nc1ccc(C=C=O)cc1
1. C=CO.Nc1ccc(C#C[O-])cc1; barrier 2 kcal/mol, reaction energy -2 kcal/mol  (hydrogen transfer between molecules)

---

Reactions of CN(C)/C=C/c1cccs1.[Cl-]
1. CNC/C=C/c1cccs1.[Cl-]; barrier 101 kcal/mol, reaction energy 1 kcal/mol

---

Reactions of C=CCC=C=O.CC(=O)[O-]
1. C=CC/C=C(\[O-])OC(C)=O; barrier 4 kcal/mol, reaction energy -9 kcal/mol  (addition)
2. C=CCC([C-]=O)OC(C)=O; barrier 41 kcal/mol, reaction energy 32 kcal/mol  (addition)
3. C#C[O-].C=CCOC(C)=O; barrier 44 kcal/mol, reaction energy 31 kcal/mol
4. C=C([O-])OC(C)CC=C=O; barrier 52 kcal/mol, reaction energy 15 kcal/mol  (addition)